Retro-[2+2] cycloaddition, calculated barrier and reaction energy (electronic energies, gas phase; products apart; closed-shell steps only; from a machine-learned potential)

barrier, reaction energy in kcal/mol
CCC(=N)S[C@H]1C[C@](C)(O)O1>>C=CSC(=N)CC.CC(=O)O  63.2 ± 0.8  -7.9 ± 0.8
CC1(C)COC1=N>>C=O.CC(C)=C=N  64.7 ± 0.5  +34.9 ± 0.5
C[C@H]1CO[C@@H]1N(C)[C@@H](C)[SiH3]>>C=CC.CC([SiH3])N(C)C=O  52.2 ± 0.8  -13.0 ± 0.7
CCC1NNB1S>>CCC=N.N=BS  53.5 ± 2.1  -2.7 ± 0.5
O=C(CC1CCC1)SCBr>>C=C.C=CCC(=O)SCBr  68.2 ± 2.1  +23.8 ± 0.7
Br[C@]12CC[C@H]1C=N2>>BrC1=CC=N1.C=C  68.5 ± 0.5  +58.1 ± 0.5